Easiest reactions found, calculated (electronic energies, gas phase; products apart, ions in contact; closed-shell steps only; machine-learned potential, ±0.6 kcal/mol)

Reactions of C=C=NC(O)C(=O)CC

| product | barrier (kcal/mol) | reaction energy (kcal/mol) |
|---|---|---|
| CC#N.CCC(=O)C=O | 26.8 | -10.3 |
| CC/C(=C\O)OCC#N | 36.5 | 2.6 |
| C/C=C(/O)C=O.CC#N | 42.8 | -7.7 |
| C=C1N=C(O)C(CC)O1 | 44.5 | -23.2 |
| C=C=N.CCC(=O)C=O | 54.9 | 17.6 |
| CC#[N+]/C(O)=C(\[O-])CC | 62.3 | 20.1 |
| C=C=N/C(O)=C(\O)CC | 75.4 | 8.4 |

Reactions of CSC1=C(O)C1=O

| product | barrier (kcal/mol) | reaction energy (kcal/mol) |
|---|---|---|
| CSC(=C=O)C=O | 63.2 | -26.9 |
| COC1=C(O)C1=S | 69.6 | 15.8 |
| CC(=S)C(O)=C=O | 69.9 | -20.7 |
| C/[S+]=C\C([O-])=C=O | 78.3 | 1.3 |

Reactions of N#CCC(O)=[OH+]

| product | barrier (kcal/mol) | reaction energy (kcal/mol) |
|---|---|---|
| [NH+]#CCC(=O)O | 22.7 | -5.4 |
| N#CCC(=O)[OH2+] | 53.2 | 21.4 |
| [NH+]#CC=C(O)O | 70.3 | -5.1 |
| CC#N.O=C=[OH+] | 94.9 | 39.7 |